Isomers by computed energy, eV (electronic energies, gas phase; best shapes found; ±0.02 eV)

C/N=C(\Br)C(=O)F  0.00
C/N=C(\F)C(=O)Br  0.27
C=N/C(Br)=C(/O)F  0.86

COc1cc[nH]c(=O)c1  0.00
COc1ccnc(O)c1  0.04
COC1=CC=NC(=O)C1  0.95